Lowest calculated barriers found (gas phase, no zero-point energy; products apart; closed-shell steps only; from a machine-learned potential)

C/C(Br)=C(/F)CO
* C=C(F)C(C)(O)Br, ΔE = -7 ± 1 kcal/mol   barrier 71 ± 1 kcal/mol
* C=C(F)C(=C)Br.O, ΔE = 9 ± 1 kcal/mol   barrier 71 ± 1 kcal/mol
* C[C@@H](Br)[C@@]1(F)CO1, ΔE = 4 ± 1 kcal/mol   barrier 74 ± 1 kcal/mol
* Br.C=C=C(F)CO, ΔE = 35 ± 1 kcal/mol   barrier 75 ± 1 kcal/mol
* CC(Br)=C=CO.F, ΔE = 21 ± 1 kcal/mol   barrier 81 ± 1 kcal/mol

* * *

C=C1C=C(O)SC1C
* CC1C/C1=C/C(O)=S, ΔE = 21 ± 1 kcal/mol   barrier 49 ± 1 kcal/mol
* C=C(C=C=O)C(C)S, ΔE = 13 ± 1 kcal/mol   barrier 59 ± 1 kcal/mol
* C=C1CC(=O)SC1C, ΔE = -14 ± 1 kcal/mol   barrier 59 ± 1 kcal/mol
* C=CC(=C)CC(O)=S, ΔE = 7 ± 1 kcal/mol   barrier 73 ± 1 kcal/mol

* * *

C=C[C@@](C)(NCl)[C@@H](O)SC
* C=CC(C)(C=O)NCl.CS, ΔE = 17 ± 1 kcal/mol   barrier 50 ± 1 kcal/mol
* C.C=C/C(=N\Cl)C(O)SC, ΔE = 10 ± 1 kcal/mol   barrier 104 ± 1 kcal/mol

* * *

C=C=C1OC[C@@](C)(O)[C@@H]1N
* C=C/C(=C/N)OCC(C)=O, ΔE = -14 ± 1 kcal/mol   barrier 51 ± 1 kcal/mol
* CC#COCC(C)(O)C=N, ΔE = 21 ± 1 kcal/mol   barrier 52 ± 1 kcal/mol
* C=C/C(=C\N)OCC(=C)O, ΔE = 2 ± 1 kcal/mol   barrier 64 ± 1 kcal/mol

* * *

CC#CC(C)(C)C1=CC1(C)O
* CC#CC(C)(C)/C=C/C(C)=O, ΔE = -42 ± 1 kcal/mol   barrier 34 ± 1 kcal/mol
* C=C(C(C)=O)C(C)(C)C#CC, ΔE = -40 ± 1 kcal/mol   barrier 37 ± 1 kcal/mol
* CC#C/C(C)=C(C)\C=C(\C)O, ΔE = -36 ± 1 kcal/mol   barrier 71 ± 1 kcal/mol

* * *

COCS/C(O)=C\N
* COCS.NC=C=O, ΔE = 23 ± 1 kcal/mol   barrier 54 ± 1 kcal/mol
* COCSC(=O)CN, ΔE = -16 ± 1 kcal/mol   barrier 57 ± 1 kcal/mol

* * *

Cc1coc(O)n1
* Cc1coc(=O)[nH]1, ΔE = -10 ± 1 kcal/mol   barrier 47 ± 1 kcal/mol
* C/C(=C/O)N=C=O, ΔE = 5 ± 1 kcal/mol   barrier 67 ± 1 kcal/mol
* C=C(C=O)/N=C/O, ΔE = 19 ± 1 kcal/mol   barrier 79 ± 1 kcal/mol

* * *

BC1(CC)N=C1C
* CC[C@@]12BN1[C@@H]2C, ΔE = -14 ± 1 kcal/mol   barrier 30 ± 1 kcal/mol

* * *

O=N[C@@H]1/C(=C\NO)[C@@H]1S
* ONC1ON=C/C1=C/S, ΔE = -53 ± 1 kcal/mol   barrier 19 ± 1 kcal/mol
* O/N=C/C(C=S)=C\NO, ΔE = -49 ± 1 kcal/mol   barrier 32 ± 1 kcal/mol

* * *

N#CC1(C(N)Cl)CC1
* Cl.N#CC1(C=N)CC1, ΔE = 16 ± 1 kcal/mol   barrier 31 ± 1 kcal/mol
* N#C[C@@]1(Cl)CC[C@H]1N, ΔE = 1 ± 1 kcal/mol   barrier 50 ± 1 kcal/mol
* N#CCl.NC=C1CC1, ΔE = 50 ± 1 kcal/mol   barrier 65 ± 1 kcal/mol
* CC/C(C#N)=C(\N)Cl, ΔE = -9 ± 1 kcal/mol   barrier 72 ± 2 kcal/mol
* N=CC1(C(=N)Cl)CC1, ΔE = 14 ± 1 kcal/mol   barrier 76 ± 1 kcal/mol

* * *

CN(C)C1C(=O)CC1(C)C
* C=C=O.CC(C)=CN(C)C, ΔE = 24 ± 1 kcal/mol   barrier 45 ± 1 kcal/mol
* C=NC.CC1(C)C=C(O)C1, ΔE = 30 ± 1 kcal/mol   barrier 72 ± 1 kcal/mol
* [CH2-][NH+](C)C1C(=O)CC1(C)C, ΔE = 58 ± 1 kcal/mol   barrier 80 ± 1 kcal/mol
* CN(C)[C@@H]1[C@@H](C=O)C1(C)C, ΔE = 5 ± 1 kcal/mol   barrier 82 ± 1 kcal/mol
* C=C(O)C(=C(C)C)N(C)C, ΔE = 9 ± 1 kcal/mol   barrier 82 ± 1 kcal/mol
* C[C@@H]1CC(=O)[C@H](N(C)C)C1, ΔE = -16 ± 1 kcal/mol   barrier 97 ± 1 kcal/mol

* * *

O[C@@H]1[C@H]2BC[C@@H]1[C@H]2O
* O.O=CC1C=CBC1, ΔE = -14 ± 1 kcal/mol   barrier 29 ± 1 kcal/mol
* BC[C@@H]1C(O)=C[C@H]1O, ΔE = 16 ± 1 kcal/mol   barrier 35 ± 1 kcal/mol
* O/C=C/BC/C=C/O, ΔE = -7 ± 1 kcal/mol   barrier 49 ± 2 kcal/mol